Calculated reactions and barriers (gas phase, electronic energies; reactants and products apart; closed-shell steps only; from a machine-learned potential)

reactant: C1CC(C[O:1][OH:2])C1.C[N:3](C)C
product: C1CC(C[OH:1])C1.C[N+:3](C)(C)[O-:2]
bonds: broken O1–O2, O2–H4; formed O1–H4, O2–N3
barrier: 31.2 ± 0.8 kcal/mol
reaction energy: -15.3 ± 0.8 kcal/mol


reactant: C[O:1][OH:2].C[P:3](C)C
product: C[OH:1].C[P:3](C)(C)=[O:2]
bonds: broken O1–O2, O2–H4; formed O1–H4, O2–P3
barrier: 10.8 ± 0.5 kcal/mol
reaction energy: -94.0 ± 0.5 kcal/mol

reactant: CO[OH:1].C[P:2](C)[CH3:3]
product: CO[O:1][P:2](C)C.[CH4:3]
bonds: broken O1–H4, P2–C3; formed O1–P2, H4–C3
barrier: 68.8 ± 0.5 kcal/mol
reaction energy: -14.1 ± 0.5 kcal/mol


reactant: C(=[CH2:3])[OH:4].O=[N+]([O-])[c:1]1ccc(COO)c[cH:2]1
product: O=[N+]([O-])[C@H:1]1C=CC(COO)=C[C@@H:2]1[CH2:3]C=[O:4]
bonds: broken O4–H5; formed C1–H5, C2–C3
barrier: 44.5 ± 1.1 kcal/mol
reaction energy: +3.2 ± 1.1 kcal/mol